Calculated reactions (electronic energies, gas phase; relative to separate molecules; machine-learned potential)

reaction, barrier (kcal/mol)
C/C=C\N.CS >> CCC(N)SC  34 ± 1
C/C=C\N.CS >> CSC(C)CN  49 ± 1
C/C=C\N.CS >> CCC(N)CS  70 ± 1
C/C=C\N.CS >> C/C=C\NC.S  70 ± 1
C/C=C\Cl.CS >> CCC(Cl)SC  47 ± 1
C/C=C\Cl.CS >> CSC(C)CCl  48 ± 1
C/C=C\Cl.CS >> CC(CS)CCl  92 ± 1
C/C=C/c1ccc(C)cc1.CS >> CCC(SC)c1ccc(C)cc1  42 ± 2
C/C=C/c1ccc(C)cc1.CS >> C/C=C/[C@H]1C=CC(C)=C[C@@H]1SC  64 ± 1
C/C=C\[N+](=O)[O-].CS >> C/C=C\[N+]([O-])(O)SC  40 ± 2
C/C=C\[N+](=O)[O-].CS >> C/C=C\N([O-])O.C=[SH+]  48 ± 2
C/C=C\[N+](=O)[O-].CS >> C/C=C\SC.O=NO  53 ± 1
C/C=C\[N+](=O)[O-].CS >> C/C=C\[N+](=O)OC.[SH-]  63 ± 2
C=C(C)C(=O)O.CO >> COCC(C)=C(O)O  29 ± 1
C=C(C)C(=O)O.CO >> C=C(C)C(O)(O)OC  38 ± 1
C=C(C)C(=O)O.CO >> C=C(C)C(=O)OC.O  44 ± 1
C=C(C)C(=O)O.CO >> COCC(C)C(=O)O  45 ± 1
C=C(C)C(=O)O.CO >> C=C(C)C(O)(O)CO  85 ± 1
C=C(C)C(=O)O.CO >> CCC(C)(O)C(=O)O  85 ± 1
C/C=C/Br.CO >> COC(C)CBr  51 ± 1
C/C=C\Br.CO >> Br.C/C=C\OC  46 ± 1
C/C=C\Br.CO >> COC(C)CBr  52 ± 1
C/C=C\Br.CO >> C[C@H](O)[C@H](C)Br  80 ± 1
C/C=C\Br.CO >> CC(C)C(O)Br  83 ± 1
C=C(C)c1ccc(C#N)cc1.CO >> COC(C)(C)c1ccc(C#N)cc1  50 ± 1
C=C(C)c1ccc(C#N)cc1.CO >> C=C(C)C1(OC)C=CC(C#N)=CC1  68 ± 1
C=C(C)c1ccc(N)cc1.CO >> COC(C)(C)c1ccc(N)cc1  49 ± 1
C=C(C)c1ccc(N)cc1.CO >> C=C(C)C1=CC=C(N)CC1OC  62 ± 1
C=C(C)c1ccc(N)cc1.CO >> C=C(C)[C@@]1(OC)C=C[C@@H](N)C=C1  74 ± 1
C=C(C)/C=C/C.CO >> CC(C)=CC(C)CO  53 ± 2
C=C(C)/C=C/C.CO >> C=C(C)CC(C)OC  54 ± 1
C=C(C)/C=C/C.CO >> CC/C=C(/C)CCO  57 ± 2
C=C(C)/C=C/C.CO >> CC/C=C(/C)COC  58 ± 1
C=C(C)/C=C/C.CO >> CC/C=C(\C)COC  74 ± 1
C/C=C/COC.CO >> COCCC(C)OC  53 ± 1
C/C=C/COC.CO >> CCC(COC)OC  55 ± 1
C/C=C/COC.CO >> COC[C@H](C)[C@H](C)O  78 ± 1
C=C(C)P(C)C.CN=[N+]=[N-] >> CN1CC(C)(P(C)C)N=N1  18 ± 1
C=C(C)P(C)C.CN=[N+]=[N-] >> CN1N=NCC1(C)P(C)C  19 ± 1
C=C(C)P(C)C.CN=[N+]=[N-] >> C=C(C)P(C)(C)=N/N=N\C  26 ± 1
C=C(C)P(C)C.CN=[N+]=[N-] >> C=C(C)P(C)(C)=NC.N#N  29 ± 1
C=C(C)P(C)C.CN=[N+]=[N-] >> C/N=N\N1CC1(C)P(C)C  48 ± 1
C=C(C)P(C)C.CN=[N+]=[N-] >> C=C(C[N+](=[N-])NC)P(C)C  56 ± 1